Calculated barriers (gas phase, electronic energies; relative to separate molecules; ±2 kJ/mol)

reaction, barrier (kJ/mol)
CSSCCl.NOC1=C2CC21>>CSS[C@H](Cl)[C@@H]1CC=C1ON  158
C=C[C@H](O)[C@H](C)N=C>>C/C=N/CC/C=C\O  148
C=C[C@H](O)[C@H](C)N=C>>C/C=N\C.C=CC=O  200
C=C[C@H](O)[C@H](C)N=C>>C/C=C/O.C=CN=C  251
C=C[C@H](O)[C@H](C)N=C>>C=C[C@@H]1OCN[C@H]1C  255
C=C[C@H](O)[C@H](C)N=C>>C=C[C@]1(O)[C@H](C)N1C  276
C=C[C@H](O)[C@H](C)N=C>>C=CC=O.C=NCC  380